Partners for CC=O: lowest calculated barriers found (gas phase, electronic energies; relative to separate molecules; from a machine-learned potential, ±1.2 kJ/mol)

formaldehyde oxide: CC1OCOO1, barrier -29 kJ/mol, ΔE -228 kJ/mol
isoprene: CC1=CCOC(C)C1, barrier 113 kJ/mol, ΔE -105 kJ/mol
ammonia: CC(N)O, barrier 134 kJ/mol, ΔE -43 kJ/mol
methanethiol: CSC(C)O, barrier 147 kJ/mol, ΔE -62 kJ/mol
silane: CCO[SiH3], barrier 148 kJ/mol, ΔE -170 kJ/mol
hydrogen sulfide: CC(O)S, barrier 151 kJ/mol, ΔE -49 kJ/mol